Partners for C#CCC1CO1: lowest calculated barriers found (gas phase, no zero-point energy; relative to separate molecules; closed-shell steps only; machine-learned potential, ±0.6 kcal/mol)

- dimethylborane → CB(C)/C=C/CC1CO1 (barrier 7 kcal/mol, reaction energy -49 kcal/mol)
- pyridine → C1=C[C@H]2N=C[C@@H]1C=C2C[C@H]1CO1 (barrier 34 kcal/mol, reaction energy -14 kcal/mol)
- hydrogen chloride → C=C(Cl)CC1CO1 (barrier 39 kcal/mol, reaction energy -31 kcal/mol)
- methanol → C=C(CC1CO1)OC (barrier 49 kcal/mol, reaction energy -35 kcal/mol)
- hydrazine → C#CCC(CO)NN (barrier 50 kcal/mol, reaction energy -33 kcal/mol)
- methanethiol → C=C(CC1CO1)SC (barrier 52 kcal/mol, reaction energy -36 kcal/mol)